Easiest reactions found, calculated (gas phase, electronic energies; relative to separate molecules; products apart, ions in contact; closed-shell steps only)

**C#C/C(=N\C(=C)C)SN(C)C**
1. CC1=NC(SN(C)C)=C=CC1; activation energy 29 ± 1 kcal/mol   reaction energy 7 ± 1 kcal/mol  (ring closure (ring of 6))
2. C#CC1(SN(C)C)CC(C)=N1; activation energy 37 ± 1 kcal/mol   reaction energy 7 ± 1 kcal/mol  (ring closure (ring of 4))
3. C#CC(=S)NC(=C)C.C=NC; activation energy 48 ± 1 kcal/mol   reaction energy 4 ± 1 kcal/mol
4. C=C=NC(=C=CC)SN(C)C; activation energy 81 ± 1 kcal/mol   reaction energy 12 ± 1 kcal/mol  ([1,5] shift of a group)

---

**COC1C2=C1C2.OC1=NC1=S**
1. CO[C@H]1[C@@]23C[C@@]12N=C(O)[C]S3; activation energy 5 ± 1 kcal/mol   reaction energy -61 ± 1 kcal/mol

---

**CSC#CCCl**
1. CC(=C=S)CCl; activation energy 64 ± 2 kcal/mol   reaction energy -17 ± 1 kcal/mol  ([1,3] shift of a group)
2. C=C=C=S.CCl; activation energy 75 ± 1 kcal/mol   reaction energy 20 ± 1 kcal/mol  (loss of chloromethane)

---

**C=C(C)CCC(N)Cl**
1. C=C(C)CCC=N.Cl; activation energy 30 ± 1 kcal/mol   reaction energy 19 ± 1 kcal/mol  (loss of hydrogen chloride)
2. CC1(C)CCC(Cl)N1; activation energy 64 ± 1 kcal/mol   reaction energy -13 ± 1 kcal/mol
3. CC1(C)C[C@@H]1[C@H](N)Cl; activation energy 83 ± 2 kcal/mol   reaction energy 6 ± 1 kcal/mol

---

**C=CCC([O-])c1cccs1**
1. C=CCC(O)c1[c-]ccs1; activation energy 21 ± 1 kcal/mol   reaction energy 14 ± 1 kcal/mol  ([1,4] hydrogen shift)
2. C=[C-]CC(O)c1cccs1; activation energy 25 ± 1 kcal/mol   reaction energy 24 ± 1 kcal/mol  ([1,4] hydrogen shift)
3. c1csc(C2C[CH-]CO2)c1; activation energy 26 ± 1 kcal/mol   reaction energy 25 ± 1 kcal/mol  (ring closure (ring of 5))
4. C=C[CH-]C(O)c1cccs1; activation energy 33 ± 1 kcal/mol   reaction energy 10 ± 1 kcal/mol  ([1,3] hydrogen shift)
5. C=CC[C-](O)c1cccs1; activation energy 51 ± 1 kcal/mol   reaction energy 16 ± 1 kcal/mol  ([1,2] hydrogen shift)

---

**C=C1OCC1(P)SC**
1. C=S.CC1=C(P)CO1; activation energy 46 ± 1 kcal/mol   reaction energy 29 ± 1 kcal/mol
2. CS[C@@]12CO[C@]1(C)P2; activation energy 55 ± 1 kcal/mol   reaction energy 2 ± 1 kcal/mol
3. C=C(P)SC.C=C=O; activation energy 63 ± 1 kcal/mol   reaction energy 7 ± 1 kcal/mol  (retro-[2+2] cycloaddition)
4. C=C=C(P)SC.C=O; activation energy 79 ± 1 kcal/mol   reaction energy 24 ± 1 kcal/mol  (retro-[2+2] cycloaddition)

---

**C=CCC([O-])CCl**
1. C=CCC1CO1.[Cl-]; activation energy 6 ± 1 kcal/mol   reaction energy -12 ± 1 kcal/mol  (loss of chloride)
2. C=[C-]CC(O)CCl; activation energy 29 ± 1 kcal/mol   reaction energy 27 ± 1 kcal/mol  ([1,4] hydrogen shift)
3. ClCC1C[CH-]CO1; activation energy 30 ± 1 kcal/mol   reaction energy 28 ± 1 kcal/mol  (ring closure (ring of 5))
4. C=C[CH-]C(O)CCl; activation energy 35 ± 1 kcal/mol   reaction energy 12 ± 1 kcal/mol  ([1,3] hydrogen shift)
5. C=CCC(O)[CH-]Cl; activation energy 39 ± 1 kcal/mol   reaction energy 22 ± 1 kcal/mol  ([1,3] hydrogen shift)

---

**N#C/C(O)=C1/C(N)COP1N**
1. N#CC(=O)[C@@H]1[C@H](N)COP1N; activation energy 71 ± 1 kcal/mol   reaction energy 1 ± 1 kcal/mol  ([1,3] hydrogen shift)
2. N#C/C(O)=C/P(N)OCC=N; activation energy 73 ± 1 kcal/mol   reaction energy 18 ± 1 kcal/mol
3. N.N#C/C(O)=C1/C=COP1N; activation energy 76 ± 1 kcal/mol   reaction energy 12 ± 1 kcal/mol  (loss of ammonia)
4. N#C/C(O)=C/C(N)COP=N; activation energy 77 ± 1 kcal/mol   reaction energy 17 ± 1 kcal/mol
5. N#C/C(O)=C(/C=N)P(N)CO; activation energy 97 ± 1 kcal/mol   reaction energy 27 ± 1 kcal/mol
6. N#C/C(O)=C\P(N)OCC=N; activation energy 108 ± 1 kcal/mol   reaction energy 25 ± 1 kcal/mol

---

**C[SiH2]NC(CN)C1NCN1**
1. C=N.C[SiH2]NC(C=N)CN; activation energy 44 ± 1 kcal/mol   reaction energy 5 ± 1 kcal/mol  (retro-[2+2] cycloaddition)

---

**C=NC(C)(O)Br.FOC(=S)N1NO1**
1. C=N[C@@](C)(Br)O[C@@](S)(OF)N1NO1; activation energy 33 ± 1 kcal/mol   reaction energy -3 ± 1 kcal/mol  (addition)

---

**Nc1ccc([C@@H](Cl)CC[C@H]2CO2)cc1**
1. Nc1ccc(C(Cl)CCCC=O)cc1; activation energy 62 ± 2 kcal/mol   reaction energy -21 ± 1 kcal/mol
2. Nc1ccc(C(Cl)C/C=C/CO)cc1; activation energy 62 ± 1 kcal/mol   reaction energy -10 ± 1 kcal/mol
3. CC(=O)CCC(Cl)c1ccc(N)cc1; activation energy 63 ± 2 kcal/mol   reaction energy -30 ± 1 kcal/mol
4. N=C1C=CC([C@@H](Cl)CC[C@H]2CO2)=CC1; activation energy 81 ± 1 kcal/mol   reaction energy 27 ± 1 kcal/mol  ([1,3] hydrogen shift)

---

**BC(=C=NC)C=O**
1. B=C(C=O)/C=N/C; activation energy 38 ± 1 kcal/mol   reaction energy 23 ± 1 kcal/mol  ([1,3] hydrogen shift)
2. B/C(=C/O)C1=NC1; activation energy 44 ± 1 kcal/mol   reaction energy 17 ± 1 kcal/mol
3. B/C(C#N)=C/OC; activation energy 62 ± 1 kcal/mol   reaction energy -4 ± 1 kcal/mol  ([1,5] shift of a group)
4. BC#CN=C.C=O; activation energy 89 ± 1 kcal/mol   reaction energy 49 ± 1 kcal/mol  (loss of formaldehyde)